Loss of hydrogen bromide: 12 computed examples (gas phase, no zero-point energy; products apart; closed-shell steps only)

barrier, reaction energy in kcal/mol
C[C@@H]1N[C@H](Br)CS1 → Br.CC1N=CCS1: 16.8 ± 0.5, 12.8 ± 0.6
CCC(C)N(CC)CN(N)Br → Br.CCC(C)N(CC)CN=N: 19.9 ± 0.8, -3.1 ± 0.8
C[C@@H]1N[C@H](Br)CS1 → Br.CC1NC=CS1: 25.6 ± 0.5, 20.2 ± 0.5
CN(SO)/C(P)=N/P(O)Br → Br.CN(SO)/C(P)=N/P=O: 30.5 ± 0.7, 30.3 ± 0.7
C=N/C(=C(\N)Br)C1(C)CS1 → Br.C=NC(=C=N)C1(C)CS1: 40.9 ± 0.8, 29.2 ± 0.7
CC[C@@H](C)C#C[C@@H](S)Br → Br.CCC(C)=C=C=CS: 43.7 ± 0.7, 20.4 ± 0.7
C=C(Br)C#CC=C=O → Br.C#CC#CC=C=O: 58.5 ± 2.1, 28.6 ± 0.7
C=C(C(O)CBr)N(C)C → Br.C=C(O)C(=C)N(C)C: 59.8 ± 0.7, 12.7 ± 0.6
C[C@@H]1OC(CBr)=C[C@H](F)N1C → Br.C=C1C=C(F)N(C)C(C)O1: 61.6 ± 0.8, 19.2 ± 0.8
CC(F)NC(=S)CCBr → Br.C=CC(=S)NC(C)F: 65.3 ± 0.7, 21.1 ± 0.7
C=C(Br)CC1(SC)NN1 → Br.C#CCC1(SC)NN1: 72.9 ± 0.6, 32.1 ± 0.6
CC[C@@]1(C)C[C@H]1Br → Br.CCC1(C)C=C1: 75.7 ± 0.5, 45.6 ± 0.5